Isomers, calculated energies in kcal/mol (gas phase, no zero-point energy; best shapes found; ±0.7 kcal/mol)

C#CN(C)C(N)SC(C)=O < C#CN(C)[C@H]1N[C@](C)(O)S1 < C#CN(C)C(N)SC(=C)O
0.0, 15.6, 22.5